Isomers, calculated energies in kcal/mol (electronic energies, gas phase; best shapes found; ±0.6 kcal/mol)

| isomer | energy |
|---|---|
| NB(S)/C(O)=C(\Br)N=O | 0.0 |
| O=N/C(Br)=C(\O)BNS | 41.0 |
| O=N[C@@H](Br)[C@]1(O)BNS1 | 56.2 |
| O/N=C(Br)/C(O)=B/NS | 56.9 |
| O/N=C(Br)/C(O)=[BH-]\N=[SH+] | 63.5 |
| O=NC(Br)/C(O)=[BH-]\N=[SH+] | 79.5 |

| isomer | energy |
|---|---|
| O=C1CC(C=S)SS1 | 0.0 |
| O=C1SS[C@@H]2C[C@@H]2S1 | 6.5 |
| O=C(S)SSC1C=C1 | 45.4 |
| OC(=S)SSC1C=C1 | 49.6 |

| isomer | energy |
|---|---|
| COC(C)(C(C)=N)C(O)O | 0.0 |
| COC(C)(/C=C/N)C(O)O | 7.9 |
| C/N=C/C(C)(OC)C(O)O | 9.4 |
| CO[C@@](C)(C(O)O)[C@@H]1CN1 | 19.6 |

| isomer | energy |
|---|---|
| C[C@@H]1N=CCN[C@@H]1P | 0.0 |
| C[C@@H]1N[C@H]2CN2[C@@H]1P | 20.5 |
| [CH2-][N+]1=CN[C@@H](C)[C@H]1P | 41.4 |